Isomers by computed energy, kcal/mol (gas phase, electronic energies; best shapes found; from a machine-learned potential, ±0.7 kcal/mol)

| isomer | energy |
|---|---|
| O=S1(=O)OCC(CCCl)O1 | 0.0 |
| C=CC(CCl)OS(=O)(=O)O | 6.6 |
| O=S(=O)(O)OC/C=C/CCl | 6.8 |
| O=S(=O)([O-])[OH+]C/C=C/CCl | 20.9 |

| isomer | energy |
|---|---|
| C/C=C/C(=O)OC(C)CSC | 0.0 |
| C/C=C/[C@]1(O)CSC[C@H](C)O1 | 5.7 |
| C/C=C/C(=O)CSCC(C)O | 9.3 |

| isomer | energy |
|---|---|
| C#C/C(=C\C)C(C)(C)C(C)=S | 0.0 |
| C=C=C(C=C)C(C)(C)C(C)=S | 0.8 |
| C#CC1(CC)CC(=S)C1(C)C | 2.2 |
| C#C/C(=C\C)C(C)(C)C(=C)S | 3.6 |

| isomer | energy |
|---|---|
| CNC(C)/C(O)=N/C#N | 0.0 |
| CNC(C)C(=O)N=C=N | 3.2 |
| C[C@H]1N(C)[C@@]1(O)NC#N | 24.3 |
| CN[C@H]1C[C@@]1(O)N=C=N | 31.1 |